Easiest reactions found, calculated (gas phase, electronic energies; products apart; ±3 kJ/mol)

Start: CC(C)(C)CC(F)[N+](=O)[O-]
1. CC(C)(C)/C=C\F.O=NO; barrier 209 kJ/mol, energy change 81 kJ/mol
2. CC(C)(C)/C=C/F.O=NO; barrier 216 kJ/mol, energy change 76 kJ/mol
3. CC(C)(C)CC(F)ON=O; barrier 253 kJ/mol, energy change -21 kJ/mol
4. CC(C)(C)C/C(F)=[N+](/[O-])O; barrier 280 kJ/mol, energy change 65 kJ/mol